Isomers, calculated energies in kJ/mol (gas phase, electronic energies; best shapes found; ±3 kJ/mol)

| isomer | energy |
|---|---|
| C=CC[C+](F)F | 0 |
| C=C[CH+]C(F)F | 27 |
| C=CC(F)[CH+]F | 77 |

| isomer | energy |
|---|---|
| CCC(C)(Br)C(=O)C(C)=O | 0 |
| CC[C@]1(C)O[C@@](C)(Br)C1=O | 46 |
| C=C(Br)C(=O)C(C)(O)CC | 53 |
| CC[C@@]1(C)O[C@@]1(Br)C(C)=O | 80 |